Lowest calculated barriers found (gas phase, electronic energies; products apart; closed-shell steps only; from a machine-learned potential)

# O/C=C(/CO)C(O)=S

| product | barrier (kcal/mol) | reaction energy (kcal/mol) |
|---|---|---|
| O.O=CC(=C=S)CO | 35.3 ± 0.6 | 26.1 ± 0.6 |
| O=C(S)/C(=C\O)CO | 37.7 ± 0.6 | -0.9 ± 0.6 |
| OCC1=C(O)SC1O | 43.9 ± 0.6 | 23.7 ± 0.6 |
| O/C=C/CO.O=C=S | 70.2 ± 0.6 | 2.1 ± 0.6 |


# CC[C@]1(C)C[C@H]1C(C)=N

| product | barrier (kcal/mol) | reaction energy (kcal/mol) |
|---|---|---|
| C=C(C(C)=N)C(C)CC | 72.5 ± 2.1 | -7.5 ± 0.6 |
| C.CC[C@]1(C)C[C@H]1C#N | 99.7 ± 0.7 | 1.1 ± 0.6 |


# CCC/C=C(\F)C=O

| product | barrier (kcal/mol) | reaction energy (kcal/mol) |
|---|---|---|
| C[C@H]1C[C@H]1/C(F)=C\O | 63.4 ± 0.6 | 17.1 ± 0.6 |
| CC/C=C/C(F)=C/O | 85.4 ± 0.6 | 5.1 ± 0.6 |
| C#CCCC.F.[C-]#[O+] | 90.2 ± 0.6 | 26.7 ± 0.6 |
| CCCC=C=C=O.F | 92.2 ± 0.6 | 27.1 ± 0.6 |


# CC/C(=C\SC)OC

| product | barrier (kcal/mol) | reaction energy (kcal/mol) |
|---|---|---|
| C.C/C=C(/C=S)OC | 72.4 ± 0.6 | 17.9 ± 0.6 |
| CCC#CSC.CO | 74.1 ± 0.6 | 33.1 ± 0.6 |